Calculated reaction path (gas phase, no zero-point energy; from a machine-learned potential, ±0.5 kcal/mol)

C/C(=C\c1ccccc1)C1CO1 → C/C(=C\c1ccccc1)CC=O

Start (Å)
C 0.684 0.072 0.469
C 1.250 0.334 -0.719
C 0.652 0.057 -2.068
C -0.649 -0.490 0.721
C -1.767 -0.187 -0.063
C -3.008 -0.745 0.220
C -3.159 -1.611 1.297
C -2.062 -1.902 2.102
C -0.824 -1.341 1.819
C 2.608 0.936 -0.769
C 2.842 2.339 -0.400
O 3.240 1.270 0.460
H 1.291 0.269 1.346
H -0.114 -0.712 -2.019
H 0.203 0.956 -2.496
H 1.427 -0.273 -2.760
H -1.674 0.512 -0.882
H -3.861 -0.495 -0.397
H -4.125 -2.046 1.515
H -2.172 -2.562 2.952
H 0.026 -1.566 2.449
H 3.279 0.502 -1.504
H 2.001 2.919 -0.039
H 3.657 2.891 -0.850

Saddle point (Å), 49 kcal/mol above the start
C 0.681 -0.005 0.338
C 1.300 0.094 -0.907
C 0.634 -0.364 -2.182
C -0.711 -0.287 0.626
C -1.765 0.022 -0.249
C -3.078 -0.266 0.094
C -3.372 -0.871 1.312
C -2.341 -1.168 2.200
C -1.030 -0.869 1.866
C 2.603 0.575 -0.991
C 3.257 1.390 0.051
O 4.549 1.263 0.314
H 1.320 0.047 1.210
H -0.085 -1.159 -1.999
H 0.115 0.455 -2.680
H 1.393 -0.731 -2.871
H -1.559 0.517 -1.185
H -3.876 -0.010 -0.588
H -4.396 -1.099 1.573
H -2.561 -1.630 3.152
H -0.231 -1.097 2.559
H 3.170 0.431 -1.904
H 2.655 1.458 0.984
H 3.070 2.429 -0.339

Product (Å), -20 kcal/mol from the start
C 0.703 0.128 0.332
C 1.214 0.361 -0.888
C 0.495 0.125 -2.183
C -0.651 -0.339 0.667
C -1.799 0.119 0.012
C -3.058 -0.340 0.380
C -3.195 -1.259 1.414
C -2.064 -1.708 2.087
C -0.808 -1.244 1.722
C 2.638 0.839 -1.041
C 3.158 1.539 0.182
O 4.104 1.165 0.834
H 1.358 0.251 1.189
H -0.374 -0.515 -2.061
H 0.171 1.067 -2.628
H 1.175 -0.344 -2.896
H -1.708 0.858 -0.772
H -3.934 0.030 -0.134
H -4.175 -1.614 1.700
H -2.161 -2.415 2.899
H 0.069 -1.590 2.253
H 3.304 0.010 -1.289
H 2.602 2.448 0.473
H 2.679 1.556 -1.868

Bond lengths, start to saddle to product (Å; atoms in order): C10-O12 1.42, 2.44, 2.40; C11-H24 1.08, 1.13, 2.11; C10-H24 2.22, 2.02, 1.10


C=C(C)S(C)=O.[Br-] → C=C(C)S[O-].CBr (substitution at carbon)

Start (Å)
C -1.825 -0.327 0.895
C -0.793 -0.417 0.058
C 0.258 -1.475 0.065
S -0.681 0.877 -1.167
C 0.975 1.424 -0.765
O -0.598 0.234 -2.513
H -1.966 -1.055 1.681
H -2.526 0.495 0.828
H 1.137 -1.101 0.598
H -0.104 -2.358 0.588
H 0.526 -1.749 -0.956
H 1.670 0.653 -1.092
H 1.147 2.343 -1.321
H 1.082 1.571 0.314
Br 2.101 0.590 2.587

Saddle point (Å), 38 kcal/mol above the start
C -2.028 -0.333 0.528
C -0.974 -0.478 -0.295
C -0.144 -1.722 -0.361
S -0.424 0.840 -1.324
C 1.329 1.479 0.365
O 0.509 0.245 -2.388
H -2.294 -1.113 1.230
H -2.622 0.571 0.525
H 0.860 -1.531 0.023
H -0.605 -2.521 0.222
H -0.024 -2.031 -1.397
H 1.866 0.812 -0.286
H 1.198 2.497 0.052
H 0.681 1.085 1.126
Br 3.074 1.903 1.783

Product (Å), +30 kcal/mol from the start
C -2.094 -0.288 0.404
C -1.046 -0.463 -0.437
C -0.198 -1.700 -0.392
S -0.584 0.702 -1.652
C 1.525 1.516 0.636
O 0.857 0.330 -2.123
H -2.410 -1.086 1.063
H -2.671 0.628 0.399
H 0.837 -1.439 -0.169
H -0.575 -2.390 0.365
H -0.179 -2.187 -1.367
H 1.707 1.069 -0.341
H 1.216 2.550 0.550
H 0.814 0.942 1.215
Br 3.207 1.522 1.648

Changing bonds at start, saddle and product (Å; atoms numbered as listed): S4-C5 1.79, 2.52, 3.22; C5-Br15 3.63, 2.29, 1.96


C/C=C(/C)CN → C=CC(=C)C.N (loss of ammonia)

Start (Å)
C 0.975 0.898 -0.231
C 0.414 -0.310 -0.111
C 0.970 -1.507 -0.828
C 0.497 2.168 0.400
C -0.822 -0.564 0.711
N -2.028 -0.389 -0.110
H 1.863 0.979 -0.848
H 1.818 -1.238 -1.455
H 0.214 -1.971 -1.466
H 1.293 -2.271 -0.118
H -0.492 2.064 0.836
H 1.188 2.504 1.176
H 0.446 2.962 -0.345
H -0.883 0.138 1.541
H -0.745 -1.568 1.145
H -1.963 -0.963 -0.941
H -2.843 -0.714 0.395

Saddle point (Å), 56 kcal/mol above the start
C 0.942 0.960 -0.217
C 0.666 -0.395 0.005
C 1.232 -1.489 -0.859
C 0.307 2.058 0.345
C -0.479 -0.657 0.836
N -1.774 0.043 0.091
H 1.683 1.178 -0.983
H 2.020 -1.086 -1.495
H 0.494 -1.951 -1.530
H 1.678 -2.302 -0.280
H -1.363 0.979 -0.131
H -0.302 1.969 1.240
H 0.654 3.053 0.116
H -0.512 -0.138 1.795
H -0.759 -1.700 0.952
H -1.961 -0.459 -0.766
H -2.626 0.154 0.633

Product (Å), +10 kcal/mol from the start
C 1.079 1.060 -0.127
C 0.907 -0.393 0.045
C 1.297 -1.240 -1.132
C 0.327 2.002 0.453
C 0.451 -0.926 1.184
N -2.725 0.203 0.179
H 1.869 1.365 -0.805
H 2.345 -1.074 -1.390
H 0.708 -0.979 -2.012
H 1.158 -2.298 -0.922
H -1.852 0.390 -0.298
H -0.504 1.749 1.097
H 0.528 3.050 0.283
H 0.213 -0.309 2.038
H 0.319 -1.995 1.284
H -2.747 -0.793 0.349
H -3.470 0.406 -0.475

Changing bonds at start, saddle and product (Å; atoms numbered as listed): C4-H11 1.09, 2.04, 2.81; C5-N6 1.47, 1.65, 3.52; N6-H11 3.05, 1.05, 1.01